Ring closure (ring of 6), calculated reaction energy and barrier (gas phase, electronic energies; closed-shell steps only; machine-learned potential)

(reaction energy, barrier; eV)
C=C/C(C)=[O+]\COC → CC1=CC[O+](C)CO1: 0.24 ± 0.01, 0.96 ± 0.01
C#CC(N)=C=C=CCS → NC1=C=CC(CS)C#C1: 1.41 ± 0.03, 1.87 ± 0.03
C=C1N=C(C(=C)C)CO1 → CC1=C2COC(=N2)CC1: 2.95 ± 0.03, 3.64 ± 0.03
C=C/C=N\C=C/C → CC1C=NC=CC1: -0.79 ± 0.02, 1.43 ± 0.02
C/C=C\C(Cl)=C/C(C)=C=O → CC1=CC(Cl)=CC(C)C1=O: -1.36 ± 0.03, 0.74 ± 0.03
C=C(F)C#CC(=C)CC → CCC1=C=C=C(F)CC1: 1.36 ± 0.03, 3.58 ± 0.09
C=C1CC/C1=C/C(=O)F → FC1=CC2=C(CC2)CO1: 0.94 ± 0.03, 1.72 ± 0.03
CC(C)/C=[O+]\COc1ccccc1 → CC(C)[C@@H]1OC[O+]=C2C=CC=C[C@H]21: -0.42 ± 0.02, 0.32 ± 0.02
C=C/C(C)=C(/C)C#CNN → CC1=C=C(NN)CC=C1C: 0.01 ± 0.03, 1.42 ± 0.03